Isomers, calculated energies in kJ/mol (gas phase, electronic energies; best shapes found; ±3 kJ/mol)

CCC1C=C(C)C(=O)S1  0
CCC(=S)CC(C)=C=O  149
CC/C(S)=C\C(C)=C=O  154

---

CC1SC(F)(Cl)[N+]2(C)S[BH-]12  0
CC1[BH-]2SC(F)(Cl)N(C)[S+]21  31
CN1[S+]2[BH2-]C2(C)SC1(F)Cl  112
C=C1[BH2-][SH+]N(C)C(F)(Cl)S1  166
CC1=[BH-][S+]1N(C)C(F)(S)Cl  197
CN1[S+](C2(C)[BH2-]S2)C1(F)Cl  289

---

C/N=C1/CC(N)=N1  0
C=NC(=C)/N=C/N  8
C=NC(=C)/N=C\N  13
C=NC(=N)CC=N  19
C=NC1=NC(N)C1  58

---

C[C@H]1CO[C@@H]2S[C@H]12  0
CC1COCC1=S  5
CC1=CC(S)OC1  7
CC1COC=C1S  8
CC1C=C(S)OC1  8
C[C@H]1[C@H]2CO[C@@H]1S2  51

---

C=C(N)C#C/C(=C\C)N=N  0
CC1CC(N)=C=C=C1N=N  122
C=C1C#C/C(=N/[NH-])C(C)[NH2+]1  247

---

CC(O)Cc1cccs1  0
C[C@H]1C[C@]2(CC=CS2)O1  113
C[C@H]1C[C@]2(C=CCS2)O1  113

---

O[SiH](Cl)C=C=C=S  0
O[SiH]1C=C1C(=S)Cl  152
O[Si@H]1C(=C=S)[C@H]1Cl  158
[OH+]=[Si-]C(Cl)C=C=S  177

---

COC(=O)C(=O)[SiH3]  0
O=C=C(O)CO[SiH3]  11
O=C1OCC1(O)[SiH3]  19
OC1=C(O[SiH3])CO1  62

---

COCCC(O)c1ccncc1  0
CO[C@H]1C[C@@H](O)C2=CCN=C[C@H]21  77
COCCC(O)c1c[c-][nH+]cc1  181

---

CC(O)C(=O)O[Si](C)(C)C  0
CC(O[Si](C)(C)C)C(=O)O  13
C[C@]1(O)O[Si](C)(C)C[C@@H]1O  45
C[Si](C)(C)CC(O)C(=O)O  111